Isomers, calculated energies in eV (electronic energies, gas phase; best shapes found; ±0.03 eV)

CC(N)/N=N/ON=O  0.00
CC1NN1/[N+]([O-])=N/O  1.31
CC1NN1/[N+]([O-])=N\O  1.68
CC1NN1N(O)N=O  1.74
CC1NN1N1ON1O  3.19

CC1=NCC(=O)C(=O)N1  0.00
CC1=NC(=O)C(=O)CN1  0.34
C=C1NCC(=O)C(=O)N1  0.49
C=C1N=C(O)C(=O)CN1  0.80
C=NC(=C)NC(=O)C=O  1.20
C=C1N=C([O-])C(=O)C[NH2+]1  2.21

CSC1=C(C)SC[Si]1(C)O  0.00
CS/C(C)=C1/[S+](C)[Si]1(C)[O-]  1.64
C/[S+]=C1/[C@H](C)SC[Si@@]1(C)[O-]  2.03
C=[Si](O)/C(SC)=C(/C)SC  2.33

COC(C)([O-])CCC#N  0.00
COC(C)(O)C[CH-]C#N  0.51
COC(C)(O)[CH-]CC#N  1.51
[CH2-]C(O)(CCC#N)OC  1.63

CC1N=C1[BH2-]N1C=[NH+]NC1  0.00
C[C@H]1N[C@@]12[BH2-]N1C=[NH+]N[C@@H]12  0.31
CC1=NC12[BH2-][N+]21CNNC1  1.20
CC1N=C1[BH2-][NH+]1C=[NH+][N-]C1  1.32

NC1=CBC(O)(OP)C1  0.00
N=C1C=C(OP)[BH-]([OH2+])C1  0.33
N=C1CBC(O)(OP)C1  0.66

C=CC1NC(=O)CS1  0.00
CSC1=NC=CCO1  0.78
SCC1=NC=CCO1  0.80
C1=CNC2(CS2)OC1  1.18
S/C=C1/NC=CCO1  1.26
S=CC1NC=CCO1  1.39
OC/C=C\N=C1\CS1  1.83
[S-][C@]12C[C@H](C=[NH+]1)CO2  1.92
OC/C=C\N=C1/CS1  1.95

CC1=C(Cl)C(Br)C=C1  0.00
CC1C=CC(Br)=C1Cl  0.08
CC1=CC=C(Br)C1Cl  0.10
CC1(Cl)C=CC(Br)=C1  0.14
CC1=CC(Cl)(Br)C=C1  0.19

COC(C)([O-])Cc1ccncc1  0.00
COC(C)(O)C=C1C=C[N-]C=C1  0.35
[CH2-]C(O)(Cc1ccncc1)OC  1.52

CCN(O)C(C)=O  0.00
CCN1CC1(O)O  0.07
C=C(O)N(O)CC  1.08